Calculated reactions, lowest barriers found (gas phase, no zero-point energy; reactants and products apart; closed-shell steps only; machine-learned potential)

C=NCN=C=C(C)C
* C=NCC(C)(C)C#N, barrier 15.6 ± 0.6 kcal/mol   ΔE -31.9 ± 0.6 kcal/mol

BN/C=C(/C)C(C)C
* B/N=C\C(C)=C\C.C, barrier 77.2 ± 0.6 kcal/mol   ΔE 21.7 ± 0.6 kcal/mol
* BN=C/C(C)=C\C.C, barrier 82.8 ± 0.6 kcal/mol   ΔE 23.2 ± 0.6 kcal/mol
* B/N=C\C(C)C(C)C, barrier 83.0 ± 0.6 kcal/mol   ΔE 7.6 ± 0.6 kcal/mol

CC(=O)OC(=S)OC(N)=O
* CC(=O)OC(N)=O.O=C=S, barrier 22.0 ± 0.7 kcal/mol   ΔE -21.0 ± 0.7 kcal/mol
* C=C=O.NC(=O)OC(=O)S, barrier 31.8 ± 0.7 kcal/mol   ΔE 20.9 ± 0.7 kcal/mol
* CC(=O)OC(=S)OC(=N)O, barrier 54.5 ± 0.7 kcal/mol   ΔE 20.9 ± 0.7 kcal/mol

CN1CCB1O.Oc1nnc(O)[nH]1
* CCN(C)B(O)Oc1nnc(O)[nH]1, barrier 35.8 ± 0.9 kcal/mol   ΔE -56.9 ± 0.9 kcal/mol

COC1NC(=O)NC1=O
* COC1NC(O)=NC1=O, barrier 55.3 ± 0.6 kcal/mol   ΔE 18.5 ± 0.6 kcal/mol
* COC1N=C(O)NC1=O, barrier 57.8 ± 0.6 kcal/mol   ΔE 17.7 ± 0.6 kcal/mol
* COC1NC(=O)N=C1O, barrier 58.0 ± 0.6 kcal/mol   ΔE 17.0 ± 0.6 kcal/mol
* COC(N=C=O)C(N)=O, barrier 83.5 ± 0.6 kcal/mol   ΔE 13.2 ± 0.6 kcal/mol
* COC(N)C(=O)N=C=O, barrier 88.8 ± 0.6 kcal/mol   ΔE 24.2 ± 0.6 kcal/mol
* COC(=C=O)NC(N)=O, barrier 92.6 ± 0.6 kcal/mol   ΔE 41.9 ± 0.6 kcal/mol

O=C1NC(=O)C([SiH3])N1
* O=C1N=C(O)NC1[SiH3], barrier 54.9 ± 0.6 kcal/mol   ΔE 17.4 ± 0.6 kcal/mol
* O=C1NC(O)=NC1[SiH3], barrier 55.3 ± 0.6 kcal/mol   ΔE 14.0 ± 0.6 kcal/mol
* O=C1N=C(O)C([SiH3])N1, barrier 56.4 ± 0.6 kcal/mol   ΔE 15.7 ± 0.6 kcal/mol
* O=c1[nH]c(O)c([SiH3])[nH]1, barrier 72.8 ± 0.6 kcal/mol   ΔE 16.2 ± 0.6 kcal/mol
* O=C1[NH+]=C(O)NC1[SiH2-], barrier 80.4 ± 0.6 kcal/mol   ΔE 64.5 ± 0.6 kcal/mol
* NC(=O)C([SiH3])N=C=O, barrier 81.8 ± 0.6 kcal/mol   ΔE 15.6 ± 0.6 kcal/mol
* NC(=O)NC([SiH3])=C=O, barrier 85.8 ± 0.6 kcal/mol   ΔE 30.0 ± 0.6 kcal/mol
* NC([SiH3])C(=O)N=C=O, barrier 88.2 ± 0.6 kcal/mol   ΔE 26.2 ± 0.6 kcal/mol
* O=C=NC(=O)NC[SiH3], barrier 108.3 ± 0.6 kcal/mol   ΔE 16.2 ± 0.6 kcal/mol

COCNC(=O)CC(C)(C)C
* C=N.C=O.CC(C)(C)CC=O, barrier 75.6 ± 0.8 kcal/mol   ΔE 55.1 ± 0.8 kcal/mol
* CC(C)(C)C=C=O.COCN, barrier 76.6 ± 0.8 kcal/mol   ΔE 40.7 ± 0.8 kcal/mol
* C=O.COC(=N)CC(C)(C)C, barrier 85.5 ± 0.8 kcal/mol   ΔE 29.9 ± 0.8 kcal/mol
* CC(C)(C)C.COCN=C=O, barrier 89.0 ± 0.8 kcal/mol   ΔE 18.6 ± 0.8 kcal/mol

N[C@@]1(S)O[C@H]2C[C@H]21
* NC(=S)[C@@H]1C[C@@H]1O, barrier 21.2 ± 0.5 kcal/mol   ΔE -28.3 ± 0.5 kcal/mol
* N/C(S)=C\CC=O, barrier 29.0 ± 0.5 kcal/mol   ΔE -30.8 ± 0.5 kcal/mol
* [NH3+][C@@]1([S-])O[C@H]2C[C@H]21, barrier 33.5 ± 0.5 kcal/mol   ΔE 22.0 ± 0.5 kcal/mol

CCNCCCCl
* C=CCNCC.Cl, barrier 61.5 ± 0.5 kcal/mol   ΔE 19.8 ± 0.5 kcal/mol
* C.C=NCCCCl, barrier 86.8 ± 2.1 kcal/mol   ΔE 15.3 ± 0.5 kcal/mol
* CC.N=CCCCl, barrier 87.5 ± 2.1 kcal/mol   ΔE 11.0 ± 0.5 kcal/mol
* C=NCC.CCCl, barrier 107.1 ± 0.5 kcal/mol   ΔE 18.6 ± 0.5 kcal/mol

CCCC(=O)NCB(O)O
* CCC/C(O)=N\CB(O)O, barrier 51.4 ± 0.7 kcal/mol   ΔE 17.6 ± 0.7 kcal/mol
* CC/C=C(\O)NCB(O)O, barrier 73.8 ± 0.7 kcal/mol   ΔE 31.4 ± 0.7 kcal/mol
* CCCC(=N)OCB(O)O, barrier 81.4 ± 0.7 kcal/mol   ΔE 21.0 ± 0.7 kcal/mol
* CCC.O=C=NCB(O)O, barrier 91.2 ± 0.7 kcal/mol   ΔE 21.1 ± 0.7 kcal/mol

C=C(C(=O)C(C)=S)[SiH](C)F
* C=C=C(O[SiH](C)F)C(C)=S, barrier 33.7 ± 0.7 kcal/mol   ΔE -3.8 ± 0.7 kcal/mol
* C[Si@@H](F)[C@]12C[C@](C)(S1)C2=O, barrier 55.3 ± 2.1 kcal/mol   ΔE 15.2 ± 0.7 kcal/mol
* C=C(C(=[OH+])C(C)=S)[Si-](C)F, barrier 56.3 ± 2.1 kcal/mol   ΔE 39.1 ± 2.1 kcal/mol

CC[Si](C)(CC)OCO
* C=O.CC[Si](C)(O)CC, barrier 47.4 ± 0.6 kcal/mol   ΔE 14.0 ± 0.6 kcal/mol
* CC[SiH](C)CC.O=CO, barrier 68.9 ± 0.6 kcal/mol   ΔE 30.2 ± 0.6 kcal/mol
* C.CC[Si]1(CC)OC1O, barrier 94.5 ± 0.6 kcal/mol   ΔE 43.5 ± 0.6 kcal/mol
* C.C/C=[Si](\CC)OCO, barrier 95.1 ± 0.6 kcal/mol   ΔE 53.6 ± 0.6 kcal/mol